Isomers, calculated energies in kcal/mol (gas phase, no zero-point energy; best shapes found; machine-learned potential)

| isomer | energy |
|---|---|
| C#CC#C/C(S)=C/C | 0.0 |
| C#CC#C[C@H]1S[C@@H]1C | 0.3 ± 0.6 |
| CC1C=C=C=C=CS1 | 37.4 ± 0.6 |
| C#C[C-]=C=C1[SH+]C1C | 55.0 ± 0.6 |

| isomer | energy |
|---|---|
| NC(C(=O)O)C(=S)Cl | 0.0 |
| N[C@H]1C(=O)O[C@]1(S)Cl | 11.4 ± 0.6 |
| N/C=C(\O)OC(=S)Cl | 24.8 ± 0.6 |

| isomer | energy |
|---|---|
| CP(C)(=O)C1=CCC(=O)O1 | 0.0 |
| CP(C)(=O)c1ccc(O)o1 | 9.6 ± 0.7 |
| CP(C)(=O)C=C=CC(=O)O | 17.0 ± 0.7 |
| CP(C)(=O)/C(O)=C/C=C=O | 23.0 ± 0.7 |
| C/[P+]([O-])=C1/C=CC(C)(O)O1 | 43.0 ± 0.7 |
| C=P(C)(O)c1ccc(O)o1 | 45.9 ± 0.7 |

| isomer | energy |
|---|---|
| CCC(=S)C(N)O | 0.0 |
| C/C=C(\S)C(N)O | 2.3 ± 0.5 |
| CC[C@]1(S)N[C@H]1O | 17.0 ± 0.5 |

| isomer | energy |
|---|---|
| C=Cc1ccc(C=O)o1 | 0.0 |
| C=CC(=O)/C=C\C=C=O | 15.3 ± 0.4 |
| O=CC1=CC2CC=C2O1 | 48.1 ± 0.4 |
| O=CC(=O)C1C=C=CC1 | 72.1 ± 2.0 |

| isomer | energy |
|---|---|
| C[C@H]1C[C@@H](C)C(=O)N1C=O | 0.0 |
| C=CCC(C)C(=O)NC=O | 20.8 ± 0.7 |
| C[C@H]1C[C@H](C)C(=O)N=CO1 | 24.2 ± 0.7 |
| CC1=C(NC=O)OC(C)C1 | 26.3 ± 0.7 |
| CC1CCCO/C1=N\C=O | 28.5 ± 0.7 |
| C[C@H]1C[C@H](C=O)COC1=N | 32.1 ± 0.7 |
| C=CCC(C)C(=O)/N=C/O | 33.4 ± 0.7 |
| C=CCC(C)/C(O)=N\C=O | 34.8 ± 0.7 |
| C=CC/C(C)=C(\O)NC=O | 36.6 ± 0.7 |